Isomers by computed energy, kcal/mol (gas phase, electronic energies; best shapes found)

| isomer | energy |
|---|---|
| CN1C=CC(=N)N(C)C1 | 0.0 |
| C=CN(C)CN(C)C#N | 18.6 ± 0.6 |
| CN1C=[N+](C)C([NH-])=CC1 | 31.5 ± 0.6 |
| CN1C=C=C(N)N(C)C1 | 46.4 ± 0.6 |
| C=[N+]1CC=C([NH-])N(C)C1 | 63.7 ± 2.1 |

| isomer | energy |
|---|---|
| CCC1(C)C/C(=C/N)CO1 | 0.0 |
| CCC1(C)CC=CNCO1 | 5.0 ± 0.7 |
| C#CCC(C)(CC)OCN | 32.1 ± 0.7 |

| isomer | energy |
|---|---|
| O=C=CNC=S | 0.0 |
| O=C/C=N\C=S | 4.7 ± 0.4 |
| O=C=C/N=C/S | 5.4 ± 0.4 |
| O=C=CN1CS1 | 29.2 ± 0.4 |
| C=[S+][N-]C=C=O | 36.5 ± 0.4 |
| [O+]#C/C=N/C[S-] | 46.1 ± 2.0 |

| isomer | energy |
|---|---|
| C=CC(=C)/C=C\N | 0.0 |
| CC(C)=C=CC=N | 7.5 ± 0.5 |
| CC1C/C1=C/C=N | 14.9 ± 0.5 |
| CC1=C(/C=C\N)C1 | 24.4 ± 0.5 |